Calculated barriers (gas phase, no zero-point energy; closed-shell steps only; from a machine-learned potential, ±2 kJ/mol)

reactant: CCC(C)([OH:1])[SiH2:2]O
product: CC[C@@]1(C)[O:1][Si@H:2]1O.[H:3][H:4]
bonds: broken O1-H3, Si2-H4; formed O1-Si2, H3-H4
barrier: 239 kJ/mol

reactant: CC[C:1](C)([OH:2])[SiH2:3]O
product: CC[C:1](C)=[O:2].[H:4][H:5].[OH+]=[SiH-:3]
bonds: broken C1-Si3, O2-H4, Si3-H5; formed H4-H5
barrier: 292 kJ/mol

reactant: CC[C:1](C)([OH:2])[SiH2:3]O
product: CC/[C:1](C)=[SiH:3]\O.[OH2:2]
bonds: broken C1-O2, Si3-H4; formed O2-H4
barrier: 298 kJ/mol

reactant: CC[C:1](C)([OH:2])[SiH2:3][OH:4]
product: CC[CH:1](C)[OH+:2][SiH2:3][O-:4]
bonds: broken C1-Si3, O4-H5; formed C1-H5, O2-Si3
barrier: 316 kJ/mol

reactant: CC[C:1]([SiH2]O)([CH3:2])[OH:3]
product: CC[C:1]([SiH2]O)=[O:3].[CH4:2]
bonds: broken C1-C2, O3-H4; formed C2-H4
barrier: 360 kJ/mol

reactant: C[CH2:1][C:2](C)([SiH2]O)[OH:3]
product: C[C:2]([SiH2]O)=[O:3].C[CH3:1]
bonds: broken C1-C2, O3-H4; formed C1-H4
barrier: 362 kJ/mol